Calculated reactions, lowest barriers found (gas phase, no zero-point energy; reactants and products apart; closed-shell steps only)

CCOC(=N)S[SiH](C)CN
- CCOC(=S)N[SiH](C)CN: Ea = 12.2 ± 0.7 kcal/mol, reaction energy -12.9 ± 0.7 kcal/mol
- CCO[SiH](C)CN.N=C=S: Ea = 34.5 ± 0.7 kcal/mol, reaction energy +1.6 ± 0.7 kcal/mol
- CCO.C[SiH]1CNC(=N)S1: Ea = 56.0 ± 0.7 kcal/mol, reaction energy +2.8 ± 0.7 kcal/mol
- CCO.C[SiH](CN)SC#N: Ea = 67.0 ± 0.7 kcal/mol, reaction energy +14.1 ± 0.7 kcal/mol

---

CC1=NC(N)=NC1=C=O
- CC1=NC(=N)NC1=C=O: Ea = 61.6 ± 0.6 kcal/mol, reaction energy +13.7 ± 0.6 kcal/mol
- C=C1N=C(N)N=C1C=O: Ea = 62.1 ± 0.7 kcal/mol, reaction energy +4.3 ± 0.6 kcal/mol
- C=c1[nH]c(N)nc1=C=O: Ea = 77.9 ± 0.6 kcal/mol, reaction energy +16.0 ± 0.6 kcal/mol
- C=c1nc(N)[nH]c1=C=O: Ea = 103.1 ± 0.7 kcal/mol, reaction energy +19.2 ± 0.6 kcal/mol

---

C=NC#CCSC=N
- C=C=C(N=C)NC=S: Ea = 28.7 ± 0.6 kcal/mol, reaction energy -11.4 ± 0.6 kcal/mol
- C=C=C=NCSC=N: Ea = 57.8 ± 0.6 kcal/mol, reaction energy +4.1 ± 0.6 kcal/mol
- N=C1CN=C=CCS1: Ea = 70.2 ± 0.6 kcal/mol, reaction energy -16.3 ± 0.6 kcal/mol
- C=NC1=C=CSCN1: Ea = 70.8 ± 0.6 kcal/mol, reaction energy -1.7 ± 0.6 kcal/mol
- N=CCN=C=C1CS1: Ea = 76.1 ± 0.6 kcal/mol, reaction energy +2.1 ± 0.6 kcal/mol

---

CCC(S)(/C=C/Br)C(N)=O
- CCC(S)(/C=C/Br)C(=N)O: Ea = 47.0 ± 0.7 kcal/mol, reaction energy +13.1 ± 0.7 kcal/mol
- CC[C@]1(C(N)=O)S[C@@H]1CBr: Ea = 53.4 ± 0.7 kcal/mol, reaction energy -10.5 ± 0.7 kcal/mol
- CC/C(S)=C/CBr.N=C=O: Ea = 56.7 ± 0.7 kcal/mol, reaction energy +10.2 ± 0.7 kcal/mol
- Br.C#CC(S)(CC)C(N)=O: Ea = 76.4 ± 0.7 kcal/mol, reaction energy +30.2 ± 0.7 kcal/mol
- CCC(=S)/C=C/Br.NC=O: Ea = 80.7 ± 0.7 kcal/mol, reaction energy +19.9 ± 0.7 kcal/mol
- CC(/C=C/Br)C(=S)C(N)=O.[H][H]: Ea = 84.3 ± 0.7 kcal/mol, reaction energy +30.4 ± 0.7 kcal/mol
- CCC(S)/C=C/Br.N=C=O: Ea = 85.5 ± 0.7 kcal/mol, reaction energy +15.2 ± 0.7 kcal/mol

---

CCON(CS)C(C)O
- CCO[NH+](C[S-])C(C)O: Ea = 32.0 ± 0.6 kcal/mol, reaction energy +20.5 ± 0.6 kcal/mol
- CC=O.CCONCS: Ea = 44.7 ± 0.6 kcal/mol, reaction energy +17.3 ± 0.6 kcal/mol
- CC(O)/N=C\S.CCO: Ea = 59.5 ± 0.6 kcal/mol, reaction energy -18.9 ± 0.6 kcal/mol
- CCOCN(S)C(C)O: Ea = 64.0 ± 0.7 kcal/mol, reaction energy -21.5 ± 0.6 kcal/mol
- C/C(O)=N/CS.CCO: Ea = 64.2 ± 2.1 kcal/mol, reaction energy -27.2 ± 0.6 kcal/mol
- CC(O)/N=C/S.CCO: Ea = 64.8 ± 0.6 kcal/mol, reaction energy -19.0 ± 0.6 kcal/mol
- CCOC(C)N(O)CS: Ea = 76.3 ± 0.7 kcal/mol, reaction energy +4.2 ± 0.6 kcal/mol

---

C=CCOC=N.S=C=NCS
- N=COCCCC(=S)/N=C\S: Ea = 36.0 ± 0.8 kcal/mol, reaction energy -18.5 ± 0.8 kcal/mol
- CC(COC=N)C(=S)/N=C\S: Ea = 38.5 ± 0.8 kcal/mol, reaction energy -17.7 ± 0.8 kcal/mol
- C=CCOC(N)C(=S)/N=C\S: Ea = 42.6 ± 0.8 kcal/mol, reaction energy 0.0 ± 0.8 kcal/mol

---

C[C@H]1C[C@H](S)OCC1(C)C
- CC(CC=S)C(C)(C)CO: Ea = 42.7 ± 0.7 kcal/mol, reaction energy +16.2 ± 0.7 kcal/mol
- CC1C=COCC1(C)C.S: Ea = 57.8 ± 0.7 kcal/mol, reaction energy +18.3 ± 0.7 kcal/mol
- CC1CC=[O+][CH-]C1(C)C.S: Ea = 70.5 ± 0.7 kcal/mol, reaction energy +68.1 ± 0.8 kcal/mol
- C[C@H]1C[C@H](S)C[C@]1(C)CO: Ea = 107.6 ± 2.1 kcal/mol, reaction energy +0.3 ± 0.7 kcal/mol
- CC(C)C(C)(C)COC=S: Ea = 111.9 ± 0.7 kcal/mol, reaction energy +8.6 ± 0.7 kcal/mol

---

ClC1OS1.FC12[BH2-][S+]1C2
- F[C@]1(BO[C@H](S)Cl)CS1: Ea = 27.2 ± 0.7 kcal/mol, reaction energy -76.9 ± 0.6 kcal/mol